Easiest reactions found, calculated (gas phase, electronic energies; reactants and products apart; from a machine-learned potential)

# C=CC=C.OCCCS

| product | barrier (kJ/mol) | reaction energy (kJ/mol) |
|---|---|---|
| C=CC(C)SCCCO | 180 ± 9 | -82 ± 3 |
| C=CCCSCCCO | 221 ± 3 | -74 ± 3 |
| C/C=C\CC(CO)CS | 237 ± 9 | -90 ± 3 |

# CC(=O)CS.FB(F)F

| product | barrier (kJ/mol) | reaction energy (kJ/mol) |
|---|---|---|
| CC(=O)CSB(F)F.F | 137 ± 3 | 83 ± 3 |
| F.O=C(CS)CB(F)F | 261 ± 3 | 131 ± 3 |
| CC(=O)CF.FB(F)S | 311 ± 3 | 162 ± 3 |

# [N-]=[N+]=NCC1CO1

| product | barrier (kJ/mol) | reaction energy (kJ/mol) |
|---|---|---|
| N#N.N=CC1CO1 | 180 ± 9 | -219 ± 2 |
| C=C1CO1.[N-]=[N+]=N | 239 ± 2 | 102 ± 2 |
| C=COCN=[N+]=[N-] | 250 ± 2 | -28 ± 2 |
| N=N/N=C\C1CO1 | 259 ± 2 | 52 ± 2 |
| C1N=NNC12CO2 | 263 ± 2 | -41 ± 2 |
| C1ON=NN2CC12 | 304 ± 2 | 118 ± 2 |

# BC.SCCc1ccccc1

| product | barrier (kJ/mol) | reaction energy (kJ/mol) |
|---|---|---|
| CBC1C=CCC(CCS)=C1 | 165 ± 3 | 5 ± 3 |
| CBC1C=CCC=C1CCS | 168 ± 3 | 6 ± 3 |
| BCC1(CCS)C=CCC=C1 | 254 ± 3 | 61 ± 3 |

# C=CO.COCCS

| product | barrier (kJ/mol) | reaction energy (kJ/mol) |
|---|---|---|
| COCCSC(C)O | 179 ± 2 | -91 ± 2 |
| C=CS.CC=O.CO | 243 ± 3 | 32 ± 2 |
| C=CSCCOC.O | 281 ± 2 | -33 ± 2 |
| OCCCOCCS | 283 ± 9 | -99 ± 2 |

# C1COc2oo[nH]sc2N1

| product | barrier (kJ/mol) | reaction energy (kJ/mol) |
|---|---|---|
| N=O.O=C1OCCNC1=S | 10 ± 3 | -268 ± 3 |